Calculated relative energies of isomers, kcal/mol (gas phase, electronic energies; best shapes found; ±0.4 kcal/mol)

| isomer | energy |
|---|---|
| OCC[CH+]C1CC1 | 0.0 |
| [OH+]=CCCC1CC1 | 0.1 |
| [CH2+][C@@H]1C[C@H]1CCO | 4.0 |
| C1CC1CC1C[OH+]1 | 17.0 |

| isomer | energy |
|---|---|
| CC(=O)C(C)SCP | 0.0 |
| C=C(SCP)C(C)O | 15.5 |
| C=CC(C)(O)SCP | 16.6 |
| C[C@@H]1O[C@]1(C)SCP | 24.0 |